Calculated relative energies of isomers, kcal/mol (gas phase, electronic energies; best shapes found; from a machine-learned potential, ±0.6 kcal/mol)

Cc1cc(C(=O)F)n[nH]1 < Cn1ccc(C(=O)F)n1 < CC1=NN=C(C(=O)F)C1 < CC1C=NN=C1C(=O)F < CC1C=C(C(=O)F)N=N1
0.0, 5.5, 23.6, 29.0, 31.9

C[C@@H]1C[C@@]1(Br)/C=C/C=O < C[C@@H]1[C@@H]2[C@@H]3C[C@@]1(Br)[C@H]2O3 < C[C@@H]1C[C@@]1(Br)[C@@H]1C=CO1
0.0, 14.0, 26.5

BrC=C1OCCO1 < OCCOC#CBr < BrC1[C]OCCO1
0.0, 44.1, 46.7

C#C[C@@H]1CCC[C@H]1N < C#CCCCCC=N < C#CC(C=N)CCC
0.0, 11.5, 12.4